Isomers by computed energy, kcal/mol (gas phase, no zero-point energy; best shapes found; machine-learned potential, ±0.6 kcal/mol)

CC1=C(F)C(C)(O)S1  0.0
C=C[C@]1(F)S[C@@]1(C)O  0.1
C=C=C(F)C(C)(O)S  20.8

---

CC[C@]1(C(C)=O)C[C@H](C)P1  0.0
C/C=P/C(C)(CC)C(C)=O  6.2
C=C(O)[C@@]1(CC)C[C@H](C)P1  14.9